Computed activation energies (electronic energies, gas phase; closed-shell steps only)

C/C(=C/N)C[C@](C)(O)[C@H](N)Cl

| product | barrier (kcal/mol) |
|---|---|
| C/C(=C/N)CC(C)(O)C=[NH2+].[Cl-] | 20.2 ± 0.8 |
| CC(=O)C(N)Cl.CC(C)=CN | 89.1 ± 0.8 |
| C.C/C(=C/N)CC(=O)C(N)Cl | 93.6 ± 0.8 |

---

C=[N+](CC(=O)OC)[B-](F)(F)F

| product | barrier (kcal/mol) |
|---|---|
| COC1=CN(B(F)F)CO1.F | 66.7 ± 0.8 |
| C=[N+](C=C=O)[B-](F)(F)F.CO | 74.2 ± 0.8 |
| C#N.C=C(O)OC.FB(F)F | 75.1 ± 0.8 |
| C=[N+]1CC(F)(OC)O[B-]1(F)F | 78.4 ± 0.8 |
| C=[N+](C(=O)COC)[B-](F)(F)F | 101.6 ± 0.8 |

---

C=C1C(=O)[C@H](O)N2C[C@H]12

| product | barrier (kcal/mol) |
|---|---|
| C=C1[C@H]2CN2[C@H]2O[C@@]12O | 50.8 ± 0.6 |
| CC(=C=O)C1CN1C=O | 62.4 ± 0.6 |
| C=C(C(=O)C=O)C1CN1 | 65.2 ± 0.6 |
| CC1=CCN=C(O)C1=O | 70.1 ± 0.6 |
| C=C1C(O)=C(O)N2CC12 | 82.6 ± 0.7 |
| C[C@@]12C(=O)[C@H](O)N3[C@@H]1[C@H]32 | 90.9 ± 2.1 |

---

CCC=C=C1CCC1C

| product | barrier (kcal/mol) |
|---|---|
| CC/C=C/C1=CCC1C | 83.5 ± 0.4 |

---

CC(N)[NH3+]

| product | barrier (kcal/mol) |
|---|---|
| CC=[NH2+].N | 6.2 ± 0.3 |
| CC(N)=[NH2+].[H][H] | 75.6 ± 0.3 |

---

CC([NH3+])C=O

| product | barrier (kcal/mol) |
|---|---|
| C[C@H]1[NH2+][C@@H]1O | 31.5 ± 0.3 |
| CC=[NH2+].[C-]#[O+].[H][H] | 58.0 ± 0.4 |
| [NH2+]=CCCO | 59.5 ± 0.3 |
| C=CC=O.[NH4+] | 64.7 ± 0.4 |
| CCC([NH3+])=O | 65.2 ± 0.4 |
| CC1C=[O+]1.N | 66.9 ± 0.3 |
| [NH3+]CCC=O | 68.8 ± 0.3 |
| C/C([NH3+])=C\O | 74.2 ± 0.4 |

---

C=C(C)C(C)[NH3+]

| product | barrier (kcal/mol) |
|---|---|
| C[C+](C)C(C)N | 40.1 ± 0.4 |
| C.C=C(C)C=[NH2+] | 76.9 ± 0.4 |
| CC1(C)CC1[NH3+] | 79.6 ± 0.5 |

---

Cc1ccc(C(C)[NH3+])cc1

| product | barrier (kcal/mol) |
|---|---|
| C.Cc1ccc(C=[NH2+])cc1 | 76.7 ± 0.7 |
| CC([NH3+])=C1C=CC(C)C=C1 | 98.2 ± 0.7 |
| CC=[NH2+].Cc1ccccc1 | 106.7 ± 2.1 |

---

CC([NH3+])c1ccncc1

| product | barrier (kcal/mol) |
|---|---|
| CC(N)c1cc[nH+]cc1 | 74.8 ± 0.6 |
| C.[NH2+]=Cc1ccncc1 | 78.7 ± 0.6 |
| CC=[NH2+].c1ccncc1 | 103.8 ± 2.1 |

---

CC([NH3+])c1ccc(C(F)(F)F)cc1

| product | barrier (kcal/mol) |
|---|---|
| C.[NH2+]=Cc1ccc(C(F)(F)F)cc1 | 77.6 ± 0.9 |
| CC=[NH2+].FC(F)(F)c1ccccc1 | 105.8 ± 2.2 |

---

C=CCC(C)[NH3+]

| product | barrier (kcal/mol) |
|---|---|
| C=CC.CC=[NH2+] | 34.8 ± 0.4 |
| C[C@H]1C[C@@H](C)[NH2+]1 | 39.8 ± 0.4 |
| C[C@H]1C[C@H](C)[NH2+]1 | 42.4 ± 0.4 |
| C=C/C=C/C.[NH4+] | 50.3 ± 0.4 |
| C=CCCC[NH3+] | 60.5 ± 0.4 |
| C=CC.C=C[NH3+] | 67.7 ± 0.4 |

---

C[C@H]([NH3+])[C@H]1CO1

| product | barrier (kcal/mol) |
|---|---|
| CC([NH3+])CC=O | 41.8 ± 0.5 |
| C[C@H]1[C@@H]2C[O+]12.N | 56.1 ± 0.4 |